Isomers, calculated energies in eV (gas phase, no zero-point energy; best shapes found; from a machine-learned potential)

isomer,energy
C[C@@H]1C[Si@H]2SN[C@@]2(F)O1,0.00
C[C@@H](O)[C@@H]1[SiH2]C(F)=NS1,0.26 ± 0.03
C=C[C@@H]1[SiH2][C@@](O)(F)NS1,0.61 ± 0.03
C[C@H]1O[C@]2(F)NS[C@H]1[SiH2]2,0.80 ± 0.03
C[C@@H](O)[C@@H]1[SiH]=C(F)NS1,1.82 ± 0.03
C[C@H]1O[C@]2(F)[NH2+]S[C@H]1[SiH-]2,2.40 ± 0.03

isomer,energy
CS(=O)(=O)OCCC(N)=O,0.00
CS(=O)(=O)OCCC(=N)O,0.61 ± 0.03
CS(=O)(=O)OC/C=C(/N)O,0.84 ± 0.03
C=S(=O)(O)OCCC(N)=O,1.94 ± 0.03

isomer,energy
CCC(N=N)PF,0.00
CCC(F)[N-][NH+]=P,0.90 ± 0.02
CCC1PNN1F,2.26 ± 0.02

isomer,energy
C/C=N/C(=N)O,0.00
CC1NNC1=O,1.04 ± 0.02
C/C=C(\O)N=N,1.23 ± 0.02
CCN1NC1=O,1.75 ± 0.02
C[C@H]1N2N[C@@]12O,2.89 ± 0.02

isomer,energy
N=C(CO)OCBr,0.00
OC1(OCBr)CN1,0.78 ± 0.02
C/C(=N/O)OCBr,1.28 ± 0.02
C=C(NO)OCBr,2.02 ± 0.02

isomer,energy
COCOC=C1C=CC(=[NH2+])C=C1,0.00
COC/[O+]=C/C1=CCC(=N)C=C1,1.87 ± 0.04
COC/[O+]=C\C1=CCC(=N)C=C1,2.11 ± 0.04

isomer,energy
SC1CSCS1,0.00
CSCSC=S,0.50 ± 0.02
SCC1SCS1,0.54 ± 0.02
S=CCSCS,0.68 ± 0.02
C=C(S)SCS,0.75 ± 0.02

isomer,energy
CCc1ccc(CC)o1,0.00
CCC#CCC(=O)CC,1.29 ± 0.02
CCC#C/C=C(/O)CC,1.55 ± 0.02
CC=C=C1CC1(O)CC,2.62 ± 0.02
CCC1=C=CC(CC)O1,2.89 ± 0.02

isomer,energy
CC1(O)CCC(=O)O1,0.00
CC(=O)CCC(=O)O,0.05 ± 0.01
CCC(=O)OC(C)=O,0.20 ± 0.01
C/C(O)=C/CC(=O)O,0.44 ± 0.01
C=C(O)CCC(=O)O,0.53 ± 0.01

isomer,energy
CC[C@H]1[C@@H](C)CC[C@H]1N,0.00
CC[C@H](C)[C@@H](C=N)CC,0.49 ± 0.03
CCCC(C)CCC=N,0.50 ± 0.03